Isomers, calculated energies in kcal/mol (gas phase, electronic energies; best shapes found; ±0.6 kcal/mol)

CC(Br)C(=N)S < CC(Br)/C=N/S < CC(Br)/C=[NH+]\[S-] < C[C@H](Br)[C@H]1NS1 < C[C@H]1N[C@H]1SBr
0.0, 12.8, 17.7, 18.3, 20.5

C[C@H](O)N[C@@H](O)C(=O)F < CC(O)N/C(O)=C(\O)F < CC(O)[NH2+]/C([O-])=C(\O)F
0.0, 21.5, 39.2

CC(O)C1=C[SiH2]S1 < CC(O)C#C[SiH2]S < CC1OC=C1[SiH2]S < CC(O)/C=C1\[SiH2]S1 < CC1O/C1=C/[SiH2]S
0.0, 10.7, 12.4, 14.1, 16.7

CC1=C(CON)OCC1=O < Cc1c(O)coc1CON < CC(/C=C\ON)=C(\O)C=O
0.0, 5.2, 9.5

CC=C=CC(C)=N < C#C/C(C)=C(\C)N < C#CC(C)C(C)=N
0.0, 2.1, 5.2

N=CC(=O)C=C=O < O=C=CNC=C=O < O=C1[C@@H]2N[C@H]1C2=O < O=C1[C@H]2N3[C@@H]1[C@@]23O
0.0, 36.5, 49.7, 58.5

C/C(O)=C(\C=O)ON < C=C(O)C(=O)CON < NOC1=C(O)COC1 < CC(=O)C1(ON)CO1 < C=C(O)C1(ON)CO1
0.0, 2.4, 10.4, 12.8, 22.7

CO/C(C)=C(\CN)C(=O)CO < C=C(OC)/C(CN)=C(\C)OO < C/C(OO)=C(/CN)C1(C)CO1 < C=C(OO)/C(CN)=C(\C)OC < C=C1OO[C@]1(CN)[C@H](C)OC
0.0, 66.3, 70.0, 72.1, 75.9

CCC=C=CPC(C)=S < C[C@H]1C=C=CP[C@@]1(C)S < CC1C=C=C[PH2]2SC12C
0.0, 8.3, 29.9

CCC(C)NN=C(C)C < CC/C(C)=N\NC(C)C < CCC(C)/N=N/C(C)C
0.0, 0.6, 1.2